Partners for NC1=CC(=O)C=CC1=O: lowest calculated barriers found (electronic energies, gas phase; relative to separate molecules)

| partner | products | barrier (kcal/mol) | reaction energy (kcal/mol) |
|---|---|---|---|
| methylborane | CBC1CC(=O)C=C(N)C1=O | -1.5 ± 0.8 | -31.1 ± 0.8 |
| ozone | N[C@@]12OOO[C@@H]1C(=O)C=CC2=O | 2.0 ± 0.9 | -39.4 ± 0.9 |
| formonitrile oxide | NC1=CC(=O)[C@@H]2C=NO[C@@H]2C1=O | 8.7 ± 0.8 | -37.3 ± 0.9 |
| phosphaethene | O=C1C=CC([O-])=C2[NH2+]PCC12 | 12.2 ± 0.8 | -4.6 ± 0.8 |
| nitrone | C[N+](=O)COc1ccc([O-])cc1N | 24.6 ± 2.2 | 14.8 ± 2.2 |
| isoprene | CC1=CCC2(C=CC(=O)C=C2N)OC1 | 26.5 ± 1.0 | -17.6 ± 1.0 |
| hydrogen cyanide | N=CC1C(=N)C(=O)C=CC1=O | 29.1 ± 0.8 | 4.3 ± 0.8 |
| phenol | N[C@@]12C(=O)C=CC(=O)[C@@H]1[C@]1(O)C=C[C@H]2C=C1 | 34.0 ± 1.2 | 15.8 ± 1.1 |
| hydroxylamine | NC1=CC(=O)C(NO)CC1=O | 35.4 ± 0.8 | -18.1 ± 0.8 |
| 2-methoxybutadiene | C=C=C(CC1CC(=O)C=C(N)C1=O)OC | 39.3 ± 1.1 | -4.7 ± 1.1 |